Easiest reactions found, calculated (electronic energies, gas phase; products apart; closed-shell steps only; from a machine-learned potential)

From NC1CC=CC1=O
- O[C@@]12C=CC[C@@H]1N2: energy change +25.7 ± 0.5 kcal/mol, barrier 65.9 ± 0.5 kcal/mol
- O=C1[C@@H]2CC[C@H]1N2: energy change +24.5 ± 0.5 kcal/mol, barrier 81.1 ± 2.1 kcal/mol
- N=CC/C=C\[C]O: energy change +71.1 ± 0.5 kcal/mol, barrier 84.5 ± 0.5 kcal/mol
- C=CCC=N.[C-]#[O+]: energy change +23.3 ± 0.5 kcal/mol, barrier 84.8 ± 0.5 kcal/mol  (loss of carbon monoxide)
- NC1C=CC=C1O: energy change +13.0 ± 0.5 kcal/mol, barrier 97.9 ± 0.5 kcal/mol  ([1,5] hydrogen shift)
- C/C=C\C(=O)C=N: energy change +17.0 ± 0.5 kcal/mol, barrier 103.8 ± 0.6 kcal/mol

* * *

From COC1([SiH2]C)C=CC(C)=C1
- COC1=CC(C)=CC1[SiH2]C: energy change -10.3 ± 0.7 kcal/mol, barrier 13.2 ± 0.7 kcal/mol  ([1,5] shift of a group)
- C=O.C[SiH2]C1=CC(C)C=C1: energy change +9.1 ± 0.7 kcal/mol, barrier 47.8 ± 0.8 kcal/mol  (loss of formaldehyde)
- C=O.C[SiH2]C1=CCC(C)=C1: energy change +6.5 ± 0.7 kcal/mol, barrier 49.1 ± 0.7 kcal/mol  (loss of formaldehyde)
- CO[C@@]12CC=C(C)[C@@H]1[Si@H]2C: energy change +10.7 ± 0.7 kcal/mol, barrier 53.6 ± 0.7 kcal/mol
- CO[C@@]12CC(C)=C[C@@H]1[Si@H]2C: energy change +11.2 ± 0.7 kcal/mol, barrier 54.0 ± 0.7 kcal/mol
- CO[C@@]12CC(C)=C[C@@H]1[Si@@H]2C: energy change +11.2 ± 0.7 kcal/mol, barrier 54.6 ± 0.7 kcal/mol
- CO[C@@]12C=C(C)[C@@H](C[SiH2]1)C2: energy change -2.9 ± 0.7 kcal/mol, barrier 68.2 ± 2.1 kcal/mol

* * *

From CC(Cl)/C(Cl)=C/O
- C/C=C(/Cl)C(O)Cl: energy change +3.8 ± 0.5 kcal/mol, barrier 43.0 ± 0.5 kcal/mol  ([1,3] shift of a group)
- C[C@@H](Cl)[C@@H](Cl)C=O: energy change -3.1 ± 0.5 kcal/mol, barrier 69.8 ± 0.5 kcal/mol  ([1,3] hydrogen shift)
- CC(Cl)C=C=O.Cl: energy change +12.1 ± 0.5 kcal/mol, barrier 72.8 ± 0.5 kcal/mol  (loss of hydrogen chloride)
- C/C(=C/O)C(Cl)Cl: energy change +5.1 ± 0.5 kcal/mol, barrier 85.4 ± 0.5 kcal/mol

* * *

From CC1(C)CC(S)CN1
- CC1(C)C[C@@H]2S[C@@H]2N1.[H][H]: energy change +30.7 ± 0.6 kcal/mol, barrier 60.1 ± 0.6 kcal/mol  (loss of hydrogen)
- CC1(C)C=CCN1.S: energy change +20.2 ± 0.6 kcal/mol, barrier 68.4 ± 0.6 kcal/mol  (loss of hydrogen sulfide)
- CC1(C)CC=CN1.S: energy change +15.6 ± 0.6 kcal/mol, barrier 69.0 ± 0.6 kcal/mol  (loss of hydrogen sulfide)
- C=C(C)CC(S)CN: energy change +13.4 ± 0.6 kcal/mol, barrier 71.8 ± 0.6 kcal/mol
- CC(C)(C)NCC=S: energy change +16.2 ± 0.6 kcal/mol, barrier 74.3 ± 0.6 kcal/mol
- C=CCNC(C)(C)S: energy change +17.0 ± 0.6 kcal/mol, barrier 79.7 ± 0.6 kcal/mol
- CC(C)=NCC(C)S: energy change +6.5 ± 0.6 kcal/mol, barrier 102.1 ± 0.6 kcal/mol